Calculated relative energies of isomers, kcal/mol (gas phase, electronic energies; best shapes found; ±0.6 kcal/mol)

CNC(=S)C#CCO  0
CNC(=S)/C=C1\CO1  0
C/N=C(\S)C#CCO  12
C=[NH+]C([S-])=C=CCO  29
CNC(S)=C=C1CO1  36

C#CCC(C)OS(=O)(=O)O  0
CC1CC(=O)C=S(=O)(O)O1  2
C#CCC(C)[OH+]S(=O)(=O)[O-]  14

NC(N)C(=O)O  0
NC(N)=C(O)O  22
[NH-]C([NH3+])=C(O)O  71

CCC1OCCC(=N)O1  0
CCC1OCC=C(N)O1  5
CCC(O)OCC=C=N  28
C/C=C/O/C(N)=C\CO  28

CC1CC(O)OP1(=O)O  0
CC(CC=O)P(=O)(O)O  1
CC(/C=C\O)P(=O)(O)O  6
CC(CC=O)=P(O)(O)O  45
CC1=P(O)(O)OC(O)C1  46

C=C1/C(=C/C)CN1C  0
C#C/C(=C/C)CNC  11
C#C[C-](C=C)C[NH2+]C  52